Computed activation energies (electronic energies, gas phase; relative to separate molecules; closed-shell steps only)

# C/C=C(\C)N(OC)C1CCO1
* C/C=C(\C)N(/C=C/CO)OC, barrier 60.6 ± 0.8 kcal/mol
* C/C=C(\C)NOC.C1=COC1, barrier 79.5 ± 0.8 kcal/mol

# NN(O)N1C=NCC[SiH2]1
* N/N=N/C=N\CC[SiH2]O, barrier 19.2 ± 0.6 kcal/mol
* N=NN1C=NCC[SiH2]1.O, barrier 27.7 ± 0.6 kcal/mol  (loss of water)
* C1=N[SiH2]CCN1.N=NO, barrier 32.6 ± 0.7 kcal/mol
* N.O=NN1C=NCC[SiH2]1, barrier 33.7 ± 0.6 kcal/mol  (loss of ammonia)
* C1=NCC[SiH2]N1.NN=O, barrier 34.2 ± 0.6 kcal/mol
* C1=N[SiH2]CCN1.NN=O, barrier 34.3 ± 0.7 kcal/mol
* C1=NCC[SiH2]N1.N=NO, barrier 44.3 ± 2.1 kcal/mol

# FP1C2CN21.[C-]#[N+]/N=C/C=C
* C=C/C=N/N1[C]C1C/N=P\F, barrier 47.5 ± 0.8 kcal/mol

# C=NC(C)(N)/C=C/C
* C#CC.C/N=C(/C)N, barrier 64.4 ± 0.6 kcal/mol
* C=NC(=C)/C=C/C.N, barrier 73.8 ± 0.6 kcal/mol  (loss of ammonia)
* C=C/C=C(\C)N=C.N, barrier 82.2 ± 0.6 kcal/mol  (loss of ammonia)
* C/C=C/C1(C)NN1C, barrier 85.3 ± 2.1 kcal/mol

# C=C=NC(C)C(C)(C)C
* C=CC(C)(C)C.CC#N, barrier 39.1 ± 0.7 kcal/mol
* C=C(C)C.C=C/N=C/C, barrier 57.6 ± 0.6 kcal/mol
* C=C/N=C(/C)C(C)(C)C, barrier 72.6 ± 0.7 kcal/mol  ([1,3] hydrogen shift)
* CC1=NC(C(C)(C)C)C1, barrier 90.9 ± 0.6 kcal/mol
* CCC#[N+][CH-]C(C)(C)C, barrier 92.6 ± 0.6 kcal/mol  ([1,4] shift of a group)

# CCC(C)(NO)N(C)C
* C.CC/C(=N/O)N(C)C, barrier 83.9 ± 0.6 kcal/mol  (loss of methane)
* CN(C)C(C)(C)CNO, barrier 101.7 ± 0.6 kcal/mol